Computed reactant, transition state and product (electronic energies, gas phase; machine-learned potential, ±0.5 kcal/mol)

C/C=C(\CC)NN → CCC(CC)=[NH+][NH-] ([1,4] hydrogen shift)

Start (Å)
C -1.58 1.52 -0.69
C -1.17 0.09 -0.54
C -0.13 -0.35 0.19
C 0.80 0.53 0.98
C 2.00 0.99 0.16
N 0.31 -1.69 0.20
N -0.57 -2.62 -0.41
H -1.49 1.83 -1.73
H -2.62 1.66 -0.41
H -0.97 2.20 -0.10
H -1.72 -0.65 -1.10
H 0.26 1.40 1.36
H 1.15 -0.02 1.86
H 2.70 1.56 0.77
H 1.68 1.61 -0.67
H 2.53 0.13 -0.25
H 0.59 -1.96 1.14
H -0.02 -3.41 -0.70
H -1.28 -2.93 0.24

Saddle point (Å), 39.6 kcal/mol above the start
C -1.66 1.20 -0.39
C -1.10 -0.20 -0.50
C 0.12 -0.51 0.16
C 1.09 0.44 0.80
C 1.94 1.18 -0.23
N 0.27 -1.82 0.35
N -0.76 -2.59 -0.12
H -1.13 1.92 -1.01
H -2.70 1.21 -0.71
H -1.64 1.56 0.64
H -1.18 -0.63 -1.50
H 0.52 1.15 1.39
H 1.73 -0.11 1.49
H 2.61 1.88 0.26
H 1.30 1.74 -0.92
H 2.53 0.49 -0.82
H 0.97 -2.18 0.98
H -0.87 -3.36 0.53
H -1.57 -1.49 -0.10

Product (Å), 11.3 kcal/mol from the start
C -1.70 1.29 -0.20
C -1.28 -0.16 -0.40
C -0.02 -0.54 0.30
C 1.03 0.43 0.76
C 1.89 0.96 -0.39
N 0.23 -1.82 0.42
N -0.54 -2.80 -0.06
H -0.95 1.99 -0.59
H -2.63 1.48 -0.72
H -1.85 1.51 0.85
H -1.17 -0.39 -1.47
H 0.56 1.26 1.28
H 1.68 -0.07 1.49
H 2.62 1.69 -0.03
H 1.27 1.46 -1.14
H 2.42 0.15 -0.89
H 1.08 -2.06 0.91
H -0.10 -3.66 0.25
H -2.06 -0.84 -0.06

Changing bonds at start, saddle and product (Å; atoms numbered as listed): N7–H19 1.01, 1.37, 2.48; C2–H19 3.12, 1.43, 1.09